Easiest reactions found, calculated (electronic energies, gas phase; reactants and products apart; from a machine-learned potential)

Reactions of C=CC(=O)[C@@H](O)[C@H](C)C=C
  C[C@@H]1[C@@H]2CCC=C(O2)[C@H]1O   barrier 46.4 ± 0.4 kcal/mol   reaction energy 10.6 ± 0.4 kcal/mol
  C/C=C/C.C=CC(=O)C=O   barrier 47.6 ± 0.4 kcal/mol   reaction energy 19.1 ± 0.4 kcal/mol
  C[C@H]1[C@H](O)C2=CCC[C@H]1O2   barrier 49.0 ± 0.4 kcal/mol   reaction energy 11.8 ± 0.4 kcal/mol
  CC1=CCCCC(=O)C1O   barrier 50.4 ± 0.4 kcal/mol   reaction energy -19.6 ± 0.4 kcal/mol
  C=CC(C)C=O.CC=C=O   barrier 60.1 ± 0.4 kcal/mol   reaction energy 20.7 ± 0.4 kcal/mol
  C=C[C@@]1(O)CC=C(C)[C@@H]1O   barrier 61.6 ± 0.4 kcal/mol   reaction energy -6.6 ± 0.4 kcal/mol
Reactions of CO/C=C\F.O=C1CC12CC2
  CO[C@@H]1[C@H](F)C(=O)CC12CC2   barrier 28.6 ± 0.8 kcal/mol   reaction energy -70.3 ± 0.8 kcal/mol
  CO[C@@H]1C(=O)C2(CC2)C[C@@H]1F   barrier 33.3 ± 0.8 kcal/mol   reaction energy -75.0 ± 0.8 kcal/mol
  COC(CF)OC1=CC12CC2   barrier 48.3 ± 0.8 kcal/mol   reaction energy 4.3 ± 0.8 kcal/mol
  CO[C@@H]1CCC2=C(C2)O[C@@H]1F   barrier 68.8 ± 2.1 kcal/mol   reaction energy -29.2 ± 0.8 kcal/mol